Computed reactions, easiest found (gas phase, electronic energies; reactants and products apart; closed-shell steps only; from a machine-learned potential)

**CN1CCC(=O)N1**
- CN1CCC(O)=N1: Ea = 52 ± 1 kcal/mol   energy change 5 ± 1 kcal/mol  ([1,3] hydrogen shift)
- C[NH+]1CC=C([O-])N1: Ea = 62 ± 1 kcal/mol   energy change 45 ± 1 kcal/mol  (hydrogen shift)
- C=NCCC(=N)O: Ea = 66 ± 1 kcal/mol   energy change -5 ± 1 kcal/mol
- CN1CC=C(O)N1: Ea = 76 ± 1 kcal/mol   energy change 24 ± 1 kcal/mol  ([1,3] hydrogen shift)
- CN(N)CC=C=O: Ea = 83 ± 1 kcal/mol   energy change 32 ± 1 kcal/mol
- CN1[CH-]CC(=O)[NH2+]1: Ea = 87 ± 1 kcal/mol   energy change 85 ± 1 kcal/mol  (hydrogen shift)

* * *

**C/N=C(\Br)SC.C[C@@H]1C=N[C@H]1Cl**
- C=N[C@@](Br)(SC)[C@H]1N[C@@H](Cl)[C@@H]1C: Ea = 35 ± 1 kcal/mol   energy change -17 ± 1 kcal/mol  (addition)
- C=N[C@@](Br)(SC)[C@@H]1N[C@@H](Cl)[C@@H]1C: Ea = 35 ± 1 kcal/mol   energy change -17 ± 1 kcal/mol  (addition)

* * *

**C=C1C=COC(C)=C1C**
- C=C=C(C)C(=C)/C=C\O: Ea = 87 ± 1 kcal/mol   energy change 35 ± 1 kcal/mol
- CC1=C(C)C2=CC(C2)O1: Ea = 92 ± 1 kcal/mol   energy change 74 ± 1 kcal/mol  (ring closure (ring of 4))
- C=C1OC=CC(C)=C1C: Ea = 95 ± 1 kcal/mol   energy change 4 ± 1 kcal/mol  ([1,5] hydrogen shift)
- C=C1C[C@@H]2O[C@]2(C)C1=C: Ea = 103 ± 1 kcal/mol   energy change 19 ± 1 kcal/mol

* * *

**C1=NCNC2OC=12**
- [O-]C1=C=NC[NH+]=C1: Ea = 4 ± 1 kcal/mol   energy change -37 ± 2 kcal/mol  (ring opening)
- [O-]C1=C=[NH+]CN=C1: Ea = 58 ± 1 kcal/mol   energy change -50 ± 1 kcal/mol

* * *

**CC1CNOCC1=O**
- C=C(O)C(C)CN=O: Ea = 53 ± 1 kcal/mol   energy change 21 ± 1 kcal/mol
- C=NOC/C(O)=C/C: Ea = 54 ± 1 kcal/mol   energy change 17 ± 1 kcal/mol
- C=NOC/C(O)=C\C: Ea = 56 ± 1 kcal/mol   energy change 18 ± 1 kcal/mol
- CC(CN)C(=O)C=O: Ea = 58 ± 1 kcal/mol   energy change -29 ± 1 kcal/mol
- CC1CNOC=C1O: Ea = 73 ± 1 kcal/mol   energy change 12 ± 1 kcal/mol  ([1,3] hydrogen shift)
- C[C@@H]1C(=O)CO[C@H]1N: Ea = 77 ± 1 kcal/mol   energy change -39 ± 1 kcal/mol
- C[C@@H]1CN2OC[C@]12O: Ea = 81 ± 1 kcal/mol   energy change 32 ± 1 kcal/mol

* * *

**CC(=O)C(C)(O)N=S**
- C=C([O-])C(C)(O)[NH+]=S: Ea = 41 ± 2 kcal/mol   energy change 23 ± 2 kcal/mol  ([1,4] hydrogen shift)
- C=C(O)C(C)=O.N=S: Ea = 48 ± 2 kcal/mol   energy change 21 ± 2 kcal/mol
- C[C@]1(N=S)O[C@@]1(C)O: Ea = 48 ± 2 kcal/mol   energy change 17 ± 2 kcal/mol
- CC1(C)OSN=C1O: Ea = 49 ± 2 kcal/mol   energy change -17 ± 2 kcal/mol
- C.CC(=O)C(=O)N=S: Ea = 99 ± 2 kcal/mol   energy change 16 ± 2 kcal/mol  (loss of methane)

* * *

**C#C/C(O)=C/N.CNC=C(O)O**
- C#C[C@@H](O)[C@H](N)[C@@H](NC)C(=O)O: Ea = 24 ± 1 kcal/mol   energy change -38 ± 1 kcal/mol  (addition)
- C#CC(=O)C(N)C(O)(O)CNC: Ea = 26 ± 1 kcal/mol   energy change -27 ± 1 kcal/mol  (addition)
- CN[C@@H]1[C@H](N)C(O)=C=CC1(O)O: Ea = 30 ± 1 kcal/mol   energy change -17 ± 1 kcal/mol  ([4+2] cycloaddition)
- C#C[C@@H](O)[C@H](N)C(O)(O)/C=N\C: Ea = 47 ± 1 kcal/mol   energy change -18 ± 1 kcal/mol  (addition)

* * *

**COB(C)C1=CCCC1**
- C=O.CBC1=CCCC1: Ea = 65 ± 1 kcal/mol   energy change 60 ± 1 kcal/mol  (loss of formaldehyde)
- C=C(/C=C\C)B(C)OC: Ea = 88 ± 1 kcal/mol   energy change 18 ± 1 kcal/mol

* * *

**CCNNCC(F)N(C)N=S**
- CCNN/C=C/N(C)N=S.F: Ea = 60 ± 1 kcal/mol   energy change 11 ± 1 kcal/mol  (loss of hydrogen fluoride)

* * *

**[BH3-]/[NH+]=C(\C)CC#N**
- BNC(C)CC#N: Ea = 25 ± 1 kcal/mol   energy change -32 ± 1 kcal/mol  ([1,3] hydrogen shift)
- BN=C(C)CC#N.[H][H]: Ea = 44 ± 1 kcal/mol   energy change 7 ± 1 kcal/mol  (loss of hydrogen)
- C=C=N.[BH3-][N+]#CC: Ea = 62 ± 1 kcal/mol   energy change 40 ± 1 kcal/mol
- [BH3-][N+]1=C(C)CC1=N: Ea = 72 ± 1 kcal/mol   energy change 15 ± 1 kcal/mol
- [BH3-][NH+]=C1CC(=N)C1: Ea = 87 ± 2 kcal/mol   energy change 21 ± 1 kcal/mol
- C=C=N.[BH3-][NH+]=C=C: Ea = 89 ± 1 kcal/mol   energy change 67 ± 1 kcal/mol

* * *

**NB1C=CNO1**
- N=CC1OB1N: Ea = 48 ± 2 kcal/mol   energy change 4 ± 1 kcal/mol  ([1,3] shift of a group)
- C#CN.NB=O: Ea = 84 ± 1 kcal/mol   energy change 20 ± 1 kcal/mol
- N=[B-]1CC=[NH+]O1: Ea = 87 ± 1 kcal/mol   energy change 55 ± 1 kcal/mol

* * *

**C/C=N/C(=O)Br.CC#CCC=N**
- CC1=C(CC=N)C(C)N=C(Br)O1: Ea = 27 ± 1 kcal/mol   energy change -35 ± 1 kcal/mol  ([4+2] cycloaddition)
- CC#CC/C=N\C(O)(Br)/N=C/C: Ea = 40 ± 1 kcal/mol   energy change -4 ± 1 kcal/mol  (addition)
- CC(CC#CCC=N)/N=C(\O)Br: Ea = 49 ± 1 kcal/mol   energy change -7 ± 1 kcal/mol  (addition)